Lowest calculated barriers found (electronic energies, gas phase; relative to separate molecules; machine-learned potential, ±3 kJ/mol)

reactant: C1=NOC[SiH2]1.C=CC#CP
product: C=CC(=C=P)C1NOC[SiH2]1
barrier: 101 kJ/mol
reaction energy: -61 kJ/mol

reactant: C1=NOC[SiH2]1.C=CC#CP
product: PC1=C=CCC2[SiH2]CON12
barrier: 124 kJ/mol
reaction energy: 6 kJ/mol

reactant: C1=NOC[SiH2]1.C=CC#CP
product: CC=C=C(P)[SiH]1C=NOC1
barrier: 144 kJ/mol
reaction energy: -146 kJ/mol